Calculated relative energies of isomers, kcal/mol (electronic energies, gas phase; best shapes found; ±0.6 kcal/mol)

isomer,energy
C=CC1C(=O)SC1=S,0.0
C=CC(=C=O)C(=S)S,8.9
O=C1CC=C1C(=S)S,11.4

---

isomer,energy
CC1=[SiH]C(F)(F)CO1,0.0
C/C=[SiH]/C(F)(F)C=O,4.7
C[C@@H]1O[C@@H]2[Si@H]1C2(F)F,21.3

---

isomer,energy
OC1=C2CN=C2CCC1,0.0
C=NC(=C=C=O)CCC,17.5
C=NC1=C=C(O)CCC1,25.8
C/N=C1/CCC2C(O)=C12,41.5

---

isomer,energy
CCC1(C)CCN(C)C1,0.0
C=CN(C)CC(C)CC,13.4
C=CCCC(C)CNC,16.2